Calculated reactions (electronic energies, gas phase; relative to separate molecules; closed-shell steps only; machine-learned potential)

reaction, barrier (kcal/mol)
CC[C@@](C)(OC)[C@H]1C=C1F -> C=C[C@@](C)(OC)[C@H]1C[C@@H]1F | 50 ± 1
CC[C@@](C)(OC)[C@H]1C=C1F -> C=O.CC[C@H](C)[C@H]1C=C1F | 89 ± 2
C=C=C=CC.CN1NC1=C=O -> C=C=C1[C@@H](C)C(=O)[C@]12NN2C | 10 ± 1
C=C=C=CC.CN1NC1=C=O -> C=C1C(=O)C2(NN2C)/C1=C/C | 11 ± 1
C=C=C(S)[C@@]1(C)N[C@@H]1N -> C=C=C(S)C(C)(N)C=N | 48 ± 1
CC(S)CC(C)(O)O -> CC(=O)CC(C)S.O | 43 ± 1
CC(S)CC(C)(O)O -> C/C(O)=C/C(C)S.O | 69 ± 1
CC(S)CC(C)(O)O -> C=C(O)CC(C)S.O | 70 ± 1
CC(S)CC(C)(O)O -> CC(=O)O.CC(C)S | 81 ± 1
CC(S)CC(C)(O)O -> C.CC(S)CC(=O)O | 83 ± 1
C/C(=C/F)CS.CC(C=N)CS -> C[C@H](/C=N/[C@@H](F)[C@@H](C)CS)CS | 47 ± 1
C/C(=C/F)CS.CC(C=N)CS -> C[C@@H](C=N)CS[C@](C)(CF)CS | 50 ± 1
N=C1C(P)=COC1N -> N=CC(=N)/C(P)=C\O | 36 ± 1
N=C1C(P)=COC1N -> N=C/C(N)=C(/P)C=O | 50 ± 1
N=C1C(P)=COC1N -> N=CC(=N)C(P)C=O | 82 ± 1
CON1COC1C(C)=S -> C=O.CO/N=C/C(C)=S | 43 ± 1
CON1COC1C(C)=S -> C=NOC.CC(=S)C=O | 46 ± 1
CON1COC1C(C)=S -> C=O.CC(=S)C1NCO1 | 58 ± 2
CON1COC1C(C)=S -> CON1CO/C1=C(\C)S | 60 ± 1
C=C1CBCSP1 -> B1CSP2CC2C1 | 44 ± 2
C=C1CBCSP1 -> C=C1PSCB1C | 48 ± 1